Calculated reactions, lowest barriers found (gas phase, no zero-point energy; reactants and products apart; closed-shell steps only)

reaction, reaction energy, barrier (kcal/mol)
CC1=NC(C)([SiH2]O)C1>>C=C(C)/N=C(/C)[SiH2]O,-1.7 ± 0.6,28.2 ± 0.6
CC1=NC(C)([SiH2]O)C1>>C=C(C)[SiH2]O.CC#N,-0.4 ± 0.6,47.8 ± 2.1
CC1=NC(C)([SiH2]O)C1>>C=C1CC(C)([SiH2]O)N1,8.5 ± 0.6,76.0 ± 0.6
CC/C(=N\OC1CC1)OC>>CC/C(=N\CCC=O)OC,-50.7 ± 0.7,45.3 ± 2.1
CC/C(=N\OC1CC1)OC>>C=CCO/N=C(\CC)OC,-5.9 ± 0.7,69.8 ± 0.7
CC/C(=N\OC1CC1)OC>>C1=CC1.CCC(N=O)OC,65.0 ± 0.7,85.1 ± 0.7
C/C(S)=C(\Br)CF>>C=C(Br)C(C)=S.F,7.9 ± 0.5,32.1 ± 0.5
C/C(S)=C(\Br)CF>>CC(=S)C(Br)CF,-3.6 ± 0.5,53.4 ± 0.5
C/C(S)=C(\Br)CF>>C=C(S)C(=C)Br.F,12.5 ± 0.5,67.8 ± 0.5
C/C(S)=C(\Br)CF>>Br.CC(S)=C=CF,32.7 ± 0.5,70.7 ± 0.6
FC1=CCSC(Cl)C1>>Cl.FC1=CCSC=C1,14.2 ± 0.6,42.7 ± 0.6
FC1=CCSC(Cl)C1>>C=CC(F)(Cl)CC=S,19.8 ± 0.6,57.3 ± 0.6
FC1=CCSC(Cl)C1>>FC(/C=C/Cl)=C/CS,18.2 ± 0.6,74.4 ± 2.1
FC1=CCSC(Cl)C1>>C=CC(F)CC(=S)Cl,17.2 ± 0.6,76.5 ± 0.6
FC1=CCSC(Cl)C1>>ClC1CC#CCS1.F,58.2 ± 0.6,89.1 ± 0.6
FC1=CCSC(Cl)C1>>ClC1C=C=CCS1.F,50.9 ± 0.6,89.4 ± 0.6
CCCC1CN(C=O)C1=S>>CCCC(=C=S)C/N=C\O,25.0 ± 0.7,61.7 ± 0.8
CCCC1CN(C=O)C1=S>>CCCC(C=S)CN=C=O,0.8 ± 0.7,75.6 ± 0.7
CCCC1CN(C=O)C1=S>>C=O.CCCC1C=NC1=S,53.1 ± 0.7,92.2 ± 0.7
C=C1[C@@H]2[C@@H](F)N12.C=NCC[SiH3]>>C[C@@]1(C/N=C/C[SiH3])[C@@H]2[C@@H](F)N21,-38.2 ± 0.8,36.5 ± 0.8